Computed reactions, easiest found (gas phase, no zero-point energy; products apart; closed-shell steps only; from a machine-learned potential)

From CCC[C@H]1C[Si@H]1CC
* CC/C=C/[SiH](C)CC, energy change -88 ± 2 kJ/mol, barrier 255 ± 9 kJ/mol
* C=C(CCC)[SiH2]CC, energy change -40 ± 2 kJ/mol, barrier 268 ± 9 kJ/mol
* CCC/C=[Si](/C)CC, energy change 2 ± 2 kJ/mol, barrier 280 ± 9 kJ/mol
* C=[Si](CC)CCCC, energy change 7 ± 2 kJ/mol, barrier 284 ± 9 kJ/mol
* CC[SiH]1CCCCC1, energy change -147 ± 2 kJ/mol, barrier 290 ± 2 kJ/mol
* C/C=[SiH]/C(C)CCC, energy change 50 ± 2 kJ/mol, barrier 317 ± 9 kJ/mol
From N[C@H](O)/C=C1\O[C@@H]1F
* N.O=C/C=C1\OC1F, energy change 29 ± 2 kJ/mol, barrier 175 ± 2 kJ/mol  (loss of ammonia)
* N=C/C=C1\OC1F.O, energy change 41 ± 2 kJ/mol, barrier 215 ± 2 kJ/mol  (loss of water)
* C=C1OC1F.NC=O, energy change -2 ± 2 kJ/mol, barrier 268 ± 2 kJ/mol
From C=C(N)/N=C1/CC(=C=O)O1
* NC1=N[C@]23C[C@]2(O3)C(=O)C1, energy change -13 ± 3 kJ/mol, barrier 171 ± 4 kJ/mol
* C=C([NH-])/[NH+]=C1/CC(=C=O)O1, energy change 208 ± 3 kJ/mol, barrier 245 ± 3 kJ/mol  ([1,3] hydrogen shift)
* CC(=N)/N=C1/CC(=C=O)O1, energy change -29 ± 3 kJ/mol, barrier 252 ± 3 kJ/mol  ([1,3] hydrogen shift)